Calculated barriers (gas phase, electronic energies; relative to the pair in contact; ±3 kJ/mol)

reaction, barrier (kJ/mol)
C#CCc1ccccc1.C=[N+]([O-])[O-] -> C#C[CH-]c1ccccc1.C[N+](=O)[O-] | 72
C=[N+]([O-])[O-].CP(C)CC(=O)Cl -> C=[N+]([O-])O.CP(C)/C=C(\[O-])Cl | 43
C=[N+]([O-])[O-].CP(C)CC(=O)Cl -> CP(C)C=C=O.C[N+](=O)[O-].[Cl-] | 50
C=[N+]([O-])[O-].CP(C)CC(=O)Cl -> C=NO.CP(C)([O-])=CC(=O)Cl | 131
C=[N+]([O-])[O-].CP(C)CC(=O)Cl -> C=C=O.C=[N+]([O-])OP(C)C.[Cl-] | 144
C=[N+]([O-])[O-].CP(C)CC(=O)Cl -> C=C([O-])Cl.C=[N+]([O-])OP(C)C | 149
C=[N+]([O-])[O-].CP(C)CC(=O)Cl -> C=[N+]([O-])OP(C)CC(C)=O.[Cl-] | 171
C=[N+]([O-])[O-].CP(C)CC(=O)Cl -> CP(C)CC[N+](=O)[O-].[C-]#[O+].[Cl-] | 190